Isomers by computed energy, kJ/mol (electronic energies, gas phase; best shapes found)

CCC(C)(Cl)SBr  0
CSC(C)(Br)CCl  17 ± 2
CSC(C)(Cl)CBr  18 ± 2
CCC(Cl)(Br)SC  29 ± 2
CC[C-](Br)[S+](C)Cl  134 ± 2

CO[C@H]1S[C@]1(C)N  0
COCC(=N)SC  2 ± 2
CO/C=C(/N)SC  42 ± 2
CO/[C-]=C(/[NH3+])SC  273 ± 2

[C-]#[N+]C(C)C  0
C=C/N=C/C  8 ± 2
CC1CC=N1  40 ± 2
C1CN2CC12  117 ± 2

O=C(CBr)SCCl  0
S=C(CBr)OCCl  44 ± 2
S/C(=C/Br)OCCl  101 ± 2
ClCOC1(Br)CS1  103 ± 2

CC(=O)SCOC(F)(F)F  0
CC(=S)OCOC(F)(F)F  39 ± 3
C=C(S)OCOC(F)(F)F  105 ± 3

C[C@H]1C[Si@@H](C)CCN1  0
C/C=N/CC[SiH](C)C  41 ± 2
C=NC(C)C[SiH](C)C  54 ± 2
C=C[Si@H](C)C[C@H](C)N  60 ± 2
C=CC[SiH](C)CCN  67 ± 2
C/[SiH]=C/CNC(C)C  194 ± 2

CS[C@]1(C)CS[C@@H](C)C1  0
C/C=C/C(C)(CS)SC  79 ± 3
C=CCC(C)(CS)SC  86 ± 3

C=C/C(C)=C(/C)C#CNN  0
CC1=C=C(NN)CC=C1C  1 ± 3
C=C(C#CNN)/C(C)=C\C  15 ± 3

C=CN(C=O)C(O)C(=S)Br  0
C/C=N\C(O)=C(\Br)SC=O  10 ± 3
O=C/N=C/CS/C(Br)=C/O  15 ± 3
C=C/N=C/OS/C(Br)=C\O  95 ± 3
C=C/N=C/OS/C(Br)=C/O  107 ± 3

C1CN2CCC(C2)S1  0
S[C@H]1CN2CC[C@@H]1C2  21 ± 2
SCCN1CC=CC1  67 ± 2